Easiest reactions found, calculated (electronic energies, gas phase)

{"reactant": "C=NSC1(Br)CS1", "reactions_kcal_mol": [{"product": "C=NS[C-]1C[S+]1Br", "barrier": 40.9, "reaction_energy": 29.1, "error": 0.5, "type": "[1,2] shift of a group"}, {"product": "C=NSCC(=S)Br", "barrier": 48.7, "reaction_energy": -5.1, "error": 2.1}, {"product": "C=C(Br)SCN=S", "barrier": 49.2, "reaction_energy": 15.0, "error": 2.1}, {"product": "BrC12CSCN1S2", "barrier": 56.7, "reaction_energy": -5.5, "error": 2.1}]}
{"reactant": "CC1CCNC(=S)C1=C1CC1", "reactions_kcal_mol": [{"product": "C=C1CSC2=C1C(C)CCN2", "barrier": 28.4, "reaction_energy": -24.3, "error": 0.8, "type": "[1,5] shift of a group"}, {"product": "C=C(C)C1=C(C)CCNC1=S", "barrier": 52.0, "reaction_energy": -20.9, "error": 2.1}, {"product": "Cc1csc2c1C(C)CCN2", "barrier": 57.8, "reaction_energy": -35.6, "error": 0.8}]}